Computed reactions and their energies (gas phase, no zero-point energy; products apart; closed-shell steps only; ±2 kJ/mol)

reactant: NCP1CCC=CO1
product: N/C=P/CCCC=O
reaction energy: +73 kJ/mol

reactant: NCP1CCC=CO1
product: C1CC2NCP(C1)O2
reaction energy: -56 kJ/mol

reactant: NCP1CCC=CO1
product: C=CC=O.C=PCN
reaction energy: +205 kJ/mol

reactant: NCP1CCC=CO1
product: N/C=P/CC/C=C\O
reaction energy: +107 kJ/mol

reactant: NCP1CCC=CO1
product: C1=COPCC1.C=N
reaction energy: +110 kJ/mol

reactant: NCP1CCC=CO1
product: C=C/C=C\OPCN
reaction energy: +100 kJ/mol